[R]C(C)=C=O with hydrogen sulfide (addition): computed barriers for 9 substituents R (gas phase, electronic energies; relative to separate molecules; lowest routes found; from a machine-learned potential)

R = 2-thienyl: CC(=C=O)c1cccs1.S → CC(C(=O)S)c1cccs1

R,barrier / kcal/mol,reaction energy / kcal/mol
chloro,31.0 ± 0.5,-36.8 ± 0.4
carboxymethyl,32.0 ± 0.6,-33.0 ± 0.6
isopropyl,32.5 ± 0.6,-31.9 ± 0.6
H,33.6 ± 0.4,-32.0 ± 0.3
2-thienyl,35.0 ± 0.7,-29.6 ± 0.7
methylthio,35.2 ± 0.5,-29.9 ± 0.5
silyl,35.7 ± 0.5,-24.3 ± 0.4
4-pyridyl,38.6 ± 0.8,-27.9 ± 0.8
acetyl,39.8 ± 0.6,-22.8 ± 0.6